Calculated reactions (gas phase, no zero-point energy; relative to separate molecules; machine-learned potential)

reaction, barrier (kcal/mol)
CC(=O)/C=C/C1CC1.O=CO>>CC(O)(/C=C/C1CC1)OC=O,10.5 ± 0.4
CC(=O)/C=C/C1CC1.O=CO>>CC1=C[C@H](C2CC2)O[C@H](O)O1,31.3 ± 0.5
CC(=O)/C=C/C1CC1.O=CO>>C/C(O)=C/C(C(=O)O)C1CC1,42.7 ± 0.5
CC(=O)/C=C/C1CC1.O=CO>>C/C(=C/CC1CC1)OC(=O)O,48.7 ± 0.5
C#[N+][O-].C=CC(=O)CN(C)C>>CN(C)CC(=O)C1C=NOC1,11.5 ± 0.8
C#[N+][O-].C=CC(=O)CN(C)C>>C=CC1(CN(C)C)OC=NO1,17.7 ± 0.8
C#[N+][O-].C=CC(=O)CN(C)C>>C=CC(=O)CN(C)C/C=N\O,47.9 ± 0.8
C#[N+][O-].CC(=O)/C=C\c1ccc(C#N)cc1>>CC(=O)/C=C\[C@]12C=CC(C#N)=C[C@H]1C=NO2,19.1 ± 1.1
C#[N+][O-].C=CC(=O)CNC(C)=O>>C=CC(=O)CNC1(C)OC=NO1,21.0 ± 0.9
C#[N+][O-].CC/C=C/C(C)=O>>CC[C@H]1ON=C[C@@H]1C(C)=O,10.4 ± 0.7
C#[N+][O-].CC/C=C/C(C)=O>>C#N.C=O.CC/C=C/C=O,109.6 ± 2.1
C#[N+][O-].CC(=O)/C=C/c1ccccc1>>CC(=O)[C@H]1C=NO[C@@H]1c1ccccc1,10.3 ± 1.0
C#[N+][O-].CC(=O)/C=C/c1ccccc1>>CC(=O)/C=C/C1=C[C@H]2C=NO[C@H]2C=C1,22.4 ± 1.0